[3+2] cycloaddition, calculated barrier and reaction energy (gas phase, electronic energies; relative to separate molecules; closed-shell steps only; from a machine-learned potential)

(barrier, reaction energy; kJ/mol)
C#CC=O.C=[N+](C)[O-] | CN1CC(C=O)=CO1 | 36 ± 2 | -230 ± 2
C#CC(N)=O.C=[N+](C)[O-] | CN1CC(C(N)=O)=CO1 | 37 ± 3 | -215 ± 3
C#Cc1ccccc1.O=[O+][O-] | C#CC1=CC=C[C@@H]2OOO[C@H]12 | 55 ± 2 | -92 ± 2
C#CP(C)C.C=[N+]=[N-] | CP(C)C1=CN=NC1 | 61 ± 2 | -217 ± 2
C#CCN.C=[N+](C)[O-] | CN1CC(CN)=CO1 | 68 ± 2 | -191 ± 2
C#CCC.CN=[N+]=[N-] | CCc1cnnn1C | 83 ± 2 | -292 ± 2
C#CCF.C#[N+][O-] | FCc1ccno1 | 47 ± 2 | -340 ± 2
C#Cc1cccs1.C=[N+](C)[O-] | C#CC1=C[C@@H]2ON(C)C[C@@H]2S1 | 78 ± 3 | -50 ± 3
C#CC(=O)OC.O=[O+][O-] | COC(=O)C1=COOO1 | 36 ± 2 | -275 ± 2
C#Cc1ccc(N)cc1.O=[N+]([O-])O | C#CC1=CC=C(N)[C@@H]2ON(O)O[C@H]12 | 181 ± 4 | 88 ± 4